Computed reactions, easiest found (gas phase, no zero-point energy; reactants and products apart; closed-shell steps only)

{
  "reactant": "C=C1C(=O)O/C(=C\\N)C1Br",
  "reactions_kcal_mol": [
    {
      "product": "C=C1C(=O)[C@@H](N)C(=O)[C@H]1Br",
      "barrier": 60,
      "reaction_energy": 5,
      "error": 1,
      "type": "[1,3] shift of a group"
    },
    {
      "product": "C=C1[C@@H](Br)[C@@]2(C=N)O[C@@]12O",
      "barrier": 65,
      "reaction_energy": 56,
      "error": 1
    },
    {
      "product": "C[C@@]12C(=O)O[C@]1(C=N)[C@@H]2Br",
      "barrier": 73,
      "reaction_energy": 30,
      "error": 1
    },
    {
      "product": "C=C(C(=O)O)/C(Br)=C\\C=N",
      "barrier": 93,
      "reaction_energy": 7,
      "error": 1
    }
  ]
}


{
  "reactant": "CC1(C)CC(O)=CCN1",
  "reactions_kcal_mol": [
    {
      "product": "C=CC(=C)O.CC(C)=N",
      "barrier": 54,
      "reaction_energy": 29,
      "error": 1,
      "type": "retro-[4+2] cycloaddition"
    },
    {
      "product": "CC1(C)C=C(O)[CH-]C[NH2+]1",
      "barrier": 65,
      "reaction_energy": 50,
      "error": 1,
      "type": "hydrogen shift"
    },
    {
      "product": "C=C(O)CCN=C(C)C",
      "barrier": 71,
      "reaction_energy": 14,
      "error": 1
    },
    {
      "product": "C.CC1=NCC=C(O)C1",
      "barrier": 97,
      "reaction_energy": 11,
      "error": 2,
      "type": "loss of methane"
    }
  ]
}


{
  "reactant": "CC(C)[SiH2]O.FC1[C-]2[S+]3NC213",
  "reactions_kcal_mol": [
    {
      "product": "CC(C)[Si@@H](O)[C@@]1(S)C(=N)[C@H]1F",
      "barrier": 5,
      "reaction_energy": -92,
      "error": 1
    },
    {
      "product": "CC(C)[SiH2]O[C@@]12NS[C@@H]1[C@H]2F",
      "barrier": 34,
      "reaction_energy": -63,
      "error": 1
    }
  ]
}


{
  "reactant": "NC1=C(F)N2COC2C1",
  "reactions_kcal_mol": [
    {
      "product": "C=N/C(F)=C(/N)CC=O",
      "barrier": 38,
      "reaction_energy": -16,
      "error": 1
    },
    {
      "product": "C=O.NC1=C(F)N=CC1",
      "barrier": 42,
      "reaction_energy": 1,
      "error": 1,
      "type": "retro-[2+2] cycloaddition"
    }
  ]
}